[1,3] hydrogen shift, calculated (gas phase, electronic energies; closed-shell steps only; ±0.6 kcal/mol)

barrier, reaction energy in kcal/mol
C/C(O)=N/C(P)(S)C(N)=O → C/C(O)=[NH+]/C(P)([S-])C(N)=O: 19.9, -3.6
N=C(S)N1CCCC1CCN → NCCC1CCCN1C(N)=S: 24.1, -14.7
OC1=N[C@@](O)(Cl)NO[C@@H]1O → O=C1N[C@@](O)(Cl)NO[C@@H]1O: 41.5, -6.7
CC(O)N/C(O)=C(\O)F → CC(O)[NH2+]/C([O-])=C(\O)F: 43.0, 17.6
ClPC1=C(Cl)O[C@@H]2C[C@H]12 → Cl/P=C1/[C@H](Cl)O[C@@H]2C[C@H]12: 55.9, -1.6
OC/N=N/CBr → O/C=N/NCBr: 63.3, -10.7
OC/N=N/CBr → OCN/N=C/Br: 64.3, -1.8
CC(C)(Cl)C(Br)C(O)=S → CC(C)(Cl)/C(Br)=C(/O)S: 65.0, 14.4
C=CC(=N)C(N)=O → C=C=C(N)C(N)=O: 75.3, 14.6
CC(C)C1(C)C=CNC=C1O → CC(C)C1(C)C=CN[C-]=C1[OH2+]: 79.3, 79.0